Loss of water, calculated (gas phase, electronic energies; closed-shell steps only)

barrier in kJ/mol
CC(=C(O)O)C(C)N>>CC(=C=O)C(C)N.O  200 ± 2
CCS/C(=N\N)N(C)O>>C=N/C(=N/N)SCC.O  265 ± 3
CC(O)NC(=S)CCN>>C=CNC(=S)CCN.O  300 ± 3
CC#CC(C)(O)COC>>CC#C/C(C)=C/OC.O  302 ± 2
CCC(CO)OCS>>C=C(CC)OCS.O  317 ± 2
CC/C(C)=C/CO>>C=C=C(C)CC.O  335 ± 1